Computed reactions and their energies (electronic energies, gas phase)

reaction, reaction energy (kcal/mol)
N[C@@]12CN[C@@H](NCC1=O)N2 -> NCC(=O)C1(N)CN=CN1 | -1 ± 1
N[C@@]12CN[C@@H](NCC1=O)N2 -> NCC(=O)C1(N)CNC=N1 | -1 ± 1
N[C@@]12CN[C@@H](NCC1=O)N2 -> NCC1(N)N=CNCC1=O | -1 ± 1
N[C@@]12CN[C@@H](NCC1=O)N2 -> NC1(N)CNC=NCC1=O | 1 ± 1
N[C@@]12CN[C@@H](NCC1=O)N2 -> NC1(N)CN=CNCC1=O | 3 ± 1
N[C@@]12CN[C@@H](NCC1=O)N2 -> N=C1CNC(N)NCC1=O | 9 ± 1
N[C@@]12CN[C@@H](NCC1=O)N2 -> N[C@]12CN[C@H](N1)N1C[C@]12O | 31 ± 1
N[C@@]12CN[C@@H](NCC1=O)N2 -> N[C@@]12CN3[C@@H](NC[C@@]31O)N2 | 27 ± 1
CC1(C)C2=CN(CC2)N1N -> CC1(C)N(N)C12C=NCC2 | -89 ± 2
CN1CN=C=C1CF -> Cn1c[nH+][c-]c1CF | -34 ± 1